Calculated reaction energies (gas phase, no zero-point energy; products apart; ±0.02 eV)

{"reactant": "C=C(C(=O)F)C(S)Br", "reactions_ev": [{"product": "Br.C=C(C=S)C(=O)F", "reaction_energy": 0.61, "type": "loss of hydrogen bromide"}, {"product": "C=C1[C@H](Br)S[C@@]1(O)F", "reaction_energy": 0.73}, {"product": "C=C1C(=O)SC1Br.F", "reaction_energy": 0.51, "type": "loss of hydrogen fluoride"}, {"product": "C[C@]1(C(=O)F)S[C@@H]1Br", "reaction_energy": -0.16}, {"product": "O/C(F)=C1/CSC1Br", "reaction_energy": 0.73}, {"product": "C=C=C(O)F.S=CBr", "reaction_energy": 2.76}]}